Calculated reactions, lowest barriers found (gas phase, no zero-point energy; reactants and products apart; ±0.8 kcal/mol)

C/N=C1\NC1F.O=C1COON1

| product | barrier (kcal/mol) | reaction energy (kcal/mol) | kind |
|---|---|---|---|
| C/N=C1\NC1F.OC1=NOOC1 | 26 | 1 | hydrogen shift, carried by another molecule |
| C=N[C@]1(O[C@H]2COON2)N[C@H]1F | 42 | -12 | addition |